Calculated reactions and barriers (gas phase, electronic energies; reactants and products apart; from a machine-learned potential)

C=C=C[CH:1]1S[S:2]1>>C=C=C[CH:1]=S=[S:2]
broken C1-S2
barrier 131 ± 9 kJ/mol; energy change 6 ± 2 kJ/mol

C=C=C[CH:1]1[S:2][S:3]1>>C=C=C[C:1](=[S:2])[SH:3]
broken C1-H4, S2-S3; formed S3-H4
barrier 232 ± 9 kJ/mol; energy change -18 ± 2 kJ/mol

C(=C[CH:2]1S[S:3]1)=[CH2:1]>>C(/C=[CH:2]/S[SH:3])#[CH:1]
broken C1-H4, C2-S3; formed S3-H4
barrier 251 ± 2 kJ/mol; energy change 14 ± 2 kJ/mol

---

C=C[C:4](OC)=[CH2:3].O=C(CC(F)F)OP(O)(=[O:1])[OH:2]>>C=C[CH:4](OC)[CH2:3][O:1]P(O)(OC(=O)CC(F)F)=[O:2]
broken O2-H5; formed O1-C3, H5-C4
barrier 215 ± 5 kJ/mol; energy change -19 ± 5 kJ/mol

---

OB(CO[CH:2]=[CH2:1])[OH:3]>>OB1CO[CH:2]([CH3:1])[O:3]1
broken O3-H4; formed C1-H4, C2-O3
barrier 197 ± 2 kJ/mol; energy change -47 ± 2 kJ/mol

OB(CO[CH:2]=[CH2:1])[OH:3]>>OB1CO[CH2:2][CH2:1][O:3]1
broken O3-H4; formed C1-O3, C2-H4
barrier 332 ± 2 kJ/mol; energy change -16 ± 2 kJ/mol

OB(O)C[O:3][CH:2]=[CH2:1]>>OB(O)C[OH:3].[CH:1]#[CH:2]
broken C1-H4, C2-O3; formed O3-H4
barrier 351 ± 2 kJ/mol; energy change 136 ± 2 kJ/mol

---

C1SNO[C:3]1=[S:2].CN(C)OS[NH2:1]>>CN(C)OS[NH:1][C:3]1([SH:2])CSNO1
broken N1-H4; formed N1-C3, H4-S2
barrier 134 ± 4 kJ/mol; energy change -65 ± 4 kJ/mol

---

C/C=N/C[CH:2]=[CH2:1].S/C=C/C(=[O:3])[OH:4]>>C/C=N/C[CH:2]([CH3:1])[O:3]C(/C=C/S)=[O:4]
broken O4-H5; formed C1-H5, C2-O3
barrier 129 ± 4 kJ/mol; energy change -83 ± 4 kJ/mol

C=C[CH2:1]/N=[CH:2]/C.O=C(O)/[CH:3]=[CH:4]/S>>C=C/[CH:1]=N/[C@H:2](C)[C@H:4](S)[CH2:3]C(=O)O
broken C1-H5; formed C2-C4, H5-C3
barrier 132 ± 4 kJ/mol; energy change -112 ± 4 kJ/mol

C=CC/[N:1]=C/[CH3:2].O[C:4](/C=C/S)=[O:3]>>C=CC[N:1](C=[CH2:2])[C:4](O)(/C=C/S)[OH:3]
broken C2-H5; formed N1-C4, H5-O3
barrier 164 ± 4 kJ/mol; energy change 38 ± 4 kJ/mol

C=C[CH2:1]/N=[CH:2]/C.O[C:4](/C=C/S)=[O:3]>>C=C/[CH:1]=N/[CH:2](C)[C:4](O)(/C=C/S)[OH:3]
broken C1-H5; formed C2-C4, H5-O3
barrier 185 ± 4 kJ/mol; energy change -8 ± 4 kJ/mol

---

O=[C:2]([CH2:1]c1ccco1)[O:3]P(O)(O)=[O:4]>>O=[C:2]=[CH:1]c1ccco1.OP(O)(=[O:3])[OH:4]
broken C1-H5, C2-O3; formed O4-H5
barrier 174 ± 4 kJ/mol; energy change 127 ± 4 kJ/mol

O=P(O)(O)OC([CH2:1]c1ccco1)=[O:2]>>O=P(O)(O)O/C(=[CH:1]\c1ccco1)[OH:2]
broken C1-H3; formed O2-H3
barrier 307 ± 4 kJ/mol; energy change 87 ± 4 kJ/mol

O=C(C[c:3]1cc[cH:4]o1)O[P:1](O)(O)=[O:2]>>O=C1C[C:3]23C=C[CH:4](O2)[P:1](O)(O)(O1)[O:2]3
formed P1-C4, O2-C3
barrier 388 ± 4 kJ/mol; energy change 322 ± 4 kJ/mol

---

C[C@H:4](N)[S:3][C@H:2]1CNSC1=[CH2:1]>>C1NSC([CH3:1])=[CH:2]1.C[C:4](N)=[S:3]
broken C2-S3, C4-H5; formed C1-H5
barrier 180 ± 3 kJ/mol; energy change 3 ± 3 kJ/mol

C[C@@H]([S:3][C@H:2]1CNSC1=[CH2:1])[NH2:4]>>CC([S-:3])[NH2+:4][CH2:1]C1=[CH:2]CNS1
broken C2-S3; formed C1-N4
barrier 191 ± 3 kJ/mol; energy change 105 ± 3 kJ/mol

C=C1SNC[C@@H]1[S:1][C@H:2](C)[NH2:3]>>C=C1SNCC1[SH:1].C[CH:2]=[NH:3]
broken S1-C2, N3-H4; formed S1-H4
barrier 197 ± 3 kJ/mol; energy change 73 ± 3 kJ/mol

C[C@H](N)S[C@@H]1C(=[CH2:1])[S:2][NH:3][CH2:4]1>>C[C@H](N)S[C@H](C([CH3:1])=[S:2])[CH:4]=[NH:3]
broken S2-N3, C4-H5; formed C1-H5
barrier 306 ± 9 kJ/mol; energy change -10 ± 3 kJ/mol

C[C@H](N)S[C@@H:4]1C(=[CH2:1])S[NH:2][CH2:3]1>>CC(N)S/[CH:4]=C(\S[N:2]=[CH2:3])[CH3:1]
broken N2-H5, C3-C4; formed C1-H5
barrier 329 ± 9 kJ/mol; energy change 34 ± 3 kJ/mol

C=C1S[NH:1][CH2:2][C@H:3]1S[C@@H](C)N>>C=C(S[N:1]=[CH2:2])[CH2:3]SC(C)N
broken N1-H4, C2-C3; formed C3-H4
barrier 445 ± 3 kJ/mol; energy change 63 ± 3 kJ/mol

---

N#Cc1ccc(/[CH:1]=C/[O:2][CH2:3][OH:4])cc1>>N#Cc1ccc([CH2:1]C=[O:2])cc1.[CH2:3]=[O:4]
broken O2-C3, O4-H5; formed C1-H5
barrier 152 ± 4 kJ/mol; energy change 42 ± 4 kJ/mol

N#Cc1ccc(/C=C/[O:1][CH2:2][OH:3])cc1>>N#Cc1ccc(/C=C/[OH:1])cc1.[CH2:2]=[O:3]
broken O1-C2, O3-H4; formed O1-H4
barrier 212 ± 4 kJ/mol; energy change 61 ± 4 kJ/mol